Loss of isocyanic acid: 5 computed examples (electronic energies, gas phase; closed-shell steps only; machine-learned potential, ±0.7 kcal/mol)

(barrier; kcal/mol)
C=C=C=C(F)N=C=O>>C#CC#CF.N=C=O  69.5
O=C=N[C@@]1(O)[C@@H]2CCN21>>N=C=O.O=C1C2CCN12  56.3
N#COC1CC1>>C1=CC1.N=C=O  48.6
NC(=O)CC1CCOC1=O>>CC1CCOC1=O.N=C=O  88.5
C[C@@H](/N=C1/C[C@H]1F)OC#N>>C=C/N=C1/CC1F.N=C=O  29.1